Calculated barriers (electronic energies, gas phase)

C/C(=C/C=[NH:1])S[NH2:2] → C[C-](/C=C\[NH2:1])[S+]=[NH:2] ([1,6] hydrogen shift): broken N2–H3; formed N1–H3; Ea = 28.6 ± 0.5 kcal/mol

C/C(S[NH2:2])=[CH:1]/C=N → CC(=S=[NH:2])[CH2:1]C=N ([1,4] hydrogen shift): broken N2–H3; formed C1–H3; Ea = 48.6 ± 0.5 kcal/mol

C/C(=C/C=[NH:1])[S:2][NH2:3] → CC(/C=C\[NH:1][NH2:3])=[S:2] ([1,5] shift of a group): broken S2–N3; formed N1–N3; Ea = 65.4 ± 2.1 kcal/mol

C/C(=[CH:1]/C=N)[S:2][NH2:3] → CC([CH:1](C=N)[NH2:3])=[S:2] ([1,3] shift of a group): broken S2–N3; formed C1–N3; Ea = 66.1 ± 2.1 kcal/mol

C/[C:1](S[NH2:3])=[CH:2]/C=N → C[C:1]1([CH2:2]C=N)S[NH:3]1 (rearrangement): broken N3–H4; formed C1–N3, C2–H4; Ea = 80.1 ± 0.5 kcal/mol

NS/C(=C\C=[NH:2])[CH3:1] → NSC(/C=C/[NH2:2])=[CH2:1] ([1,5] hydrogen shift): broken C1–H3; formed N2–H3; Ea = 91.6 ± 0.5 kcal/mol